Calculated reactions, lowest barriers found (electronic energies, gas phase; products apart; closed-shell steps only)

reaction, barrier, reaction energy (kJ/mol)
CCC1=C(O)CC1C/C=N/C -> C=C(O)/C(=C\C/C=N/C)CC | 165 ± 3 | -18 ± 3
CCC1=C(O)CC1C/C=N/C -> CCC(=C=O)C(C)C/C=N/C | 312 ± 3 | -39 ± 3
C=CO/C(N)=C(/O)OC -> C=COC(N)=C=O.CO | 202 ± 3 | 111 ± 3
C=CO/C(N)=C(/O)OC -> CO[C@]1(O)C(=N)O[C@H]1C | 207 ± 3 | -75 ± 3
C=CO/C(N)=C(/O)OC -> C#C.COC(O)C(N)=O | 238 ± 3 | 10 ± 3
C=CO/C(N)=C(/O)OC -> CC=O.COC(O)=C=N | 239 ± 3 | 103 ± 3
C=C(O)OCN -> C=N.CC(=O)O | 113 ± 2 | -32 ± 2
C=C(O)OCN -> C=C=O.NCO | 191 ± 2 | 63 ± 2
C=C(O)OCN -> CC(=O)OCN | 194 ± 2 | -113 ± 2
C=C(O)OCN -> C=C(O)O.C=N | 194 ± 2 | 81 ± 2
CC(CN)(NO)OCO -> C=O.CC(O)(CN)NO | 211 ± 3 | 70 ± 3
CC(CN)(NO)OCO -> C/C(CN)=N/O.OCO | 229 ± 3 | 35 ± 3
CC(CN)(NO)OCO -> CC(=O)CN.OCNO | 288 ± 3 | 39 ± 3
CC(CN)(NO)OCO -> C/C(=C/N)OCO.NO | 301 ± 3 | 112 ± 3
CC(CN)(NO)OCO -> C.NC/C(=N\O)OCO | 418 ± 3 | 49 ± 3
CN[C@]12CN=C[C@@]1(N)O2 -> C/N=C1\CN=CC1(N)O | 70 ± 3 | -69 ± 3
CN[C@]12CN=C[C@@]1(N)O2 -> C=N/C=C(/N)C(=O)NC | 133 ± 3 | -121 ± 3
CN[C@]12CN=C[C@@]1(N)O2 -> CNC1=CN=CC1(N)O | 174 ± 3 | -48 ± 3
CN[C@]12CN=C[C@@]1(N)O2 -> CNC1(O)C=NC=C1N | 212 ± 3 | -38 ± 3
CN[C@]12CN=C[C@@]1(N)O2 -> CNC1(O)CN=CC1=N | 225 ± 3 | -60 ± 3
C/C=C1\C(O)SN1C -> C/C=C(\C=O)N(C)S | 134 ± 9 | -30 ± 2
C/C=C1\C(O)SN1C -> CC=C=NC.OC=S | 187 ± 2 | 25 ± 2
CC=C=C(F)N(C)C(N)O -> C/C=C/C(F)=N\C.NC=O | 111 ± 3 | -114 ± 3
CC=C=C(F)N(C)C(N)O -> C/C=C/C(F)=N/C.N=CO | 143 ± 3 | -81 ± 3
CC=C=C(F)N(C)C(N)O -> CC=C=C(F)NC.NC=O | 159 ± 3 | -3 ± 3
CC=C=C(F)N(C)C(N)O -> CC=C=C(F)N(C)C=O.N | 167 ± 3 | -12 ± 3
CC=C=C(F)N(C)C(N)O -> CC=C=C(F)N(C)C=N.O | 195 ± 3 | 34 ± 3
C#CNCC=N -> [C]1CN=CCN1 | 224 ± 2 | -10 ± 2
C#CNCC=N -> N=C=CC1CN1 | 256 ± 2 | -20 ± 2
C#CNCC=N -> C=C=N.C=C=N | 267 ± 2 | 29 ± 2